Calculated reactions, lowest barriers found (gas phase, no zero-point energy; reactants and products apart; machine-learned potential, ±0.9 kcal/mol)

From FC1=CSCC1.O=c1[nH][nH]nc1Cl
- FC1(Oc2n[nH]nc2Cl)CCSC1: energy change -32.2 kcal/mol, activation energy 21.5 kcal/mol
- FC1[CH-][S+](Oc2n[nH]nc2Cl)CC1: energy change 5.3 kcal/mol, activation energy 28.7 kcal/mol
- FC1=CCSC1.Oc1n[nH]nc1Cl: energy change -11.2 kcal/mol, activation energy 34.2 kcal/mol